Computed reactions, easiest found (gas phase, no zero-point energy; products apart; closed-shell steps only; machine-learned potential)

C=C[C@@H]1CC[C@H]1CCl
→ C/C=C/CC/C=C\Cl: reaction energy -3.1 ± 0.6 kcal/mol, Ea = 52.9 ± 0.6 kcal/mol
→ C/C=C/CC/C=C/Cl: reaction energy -2.6 ± 0.6 kcal/mol, Ea = 56.5 ± 0.6 kcal/mol
→ C=C.C=C/C=C/CCl: reaction energy 20.5 ± 0.6 kcal/mol, Ea = 57.2 ± 2.1 kcal/mol  (retro-[2+2] cycloaddition)
→ C=C[C@@H]1CCC[C@H]1Cl: reaction energy -18.7 ± 0.6 kcal/mol, Ea = 63.2 ± 0.6 kcal/mol


CNC(=O)/C(F)=C/CO
→ C/N=C(O)\C(F)=C\CO: reaction energy 17.3 ± 0.6 kcal/mol, Ea = 49.8 ± 0.6 kcal/mol  ([1,3] hydrogen shift)
→ CN/C(O)=C(\F)C1CO1: reaction energy 38.1 ± 0.6 kcal/mol, Ea = 60.4 ± 0.6 kcal/mol
→ C=C=C(F)C(=O)NC.O: reaction energy 29.6 ± 0.6 kcal/mol, Ea = 76.7 ± 0.6 kcal/mol  (loss of water)
→ CN/C(O)=C(F)\C=C\O: reaction energy 22.5 ± 0.6 kcal/mol, Ea = 80.8 ± 0.7 kcal/mol  ([1,5] hydrogen shift)
→ CN/C(O)=C(F)/C=C/O: reaction energy 21.9 ± 0.6 kcal/mol, Ea = 80.9 ± 0.6 kcal/mol  ([1,5] hydrogen shift)
→ CN=C=O.OC/C=C\F: reaction energy 21.4 ± 0.6 kcal/mol, Ea = 83.4 ± 0.6 kcal/mol


CCOC(C)(C)OC=N
→ C=C(C)OCC.NC=O: reaction energy 3.8 ± 0.6 kcal/mol, Ea = 38.1 ± 0.6 kcal/mol
→ C=C.CC(C)(O)OC=N: reaction energy 12.2 ± 0.6 kcal/mol, Ea = 68.5 ± 0.6 kcal/mol  (loss of ethylene)
→ C=C(C)OC=N.CCO: reaction energy 23.4 ± 0.6 kcal/mol, Ea = 74.4 ± 0.6 kcal/mol  (loss of ethanol)
→ CC(C)=O.CCNC=O: reaction energy -10.6 ± 0.6 kcal/mol, Ea = 77.2 ± 0.7 kcal/mol  (loss of acetone)


FC(F)(F)Oc1cc(OC(F)(F)F)[nH]n1
→ FC(F)(F)OC1=CC(OC(F)(F)F)N=N1: reaction energy 28.8 ± 1.1 kcal/mol, Ea = 57.5 ± 1.1 kcal/mol  ([1,5] hydrogen shift)
→ Fc1cc(OC(F)(F)F)[nH]n1.O=C(F)F: reaction energy 10.3 ± 1.1 kcal/mol, Ea = 80.6 ± 1.1 kcal/mol
→ FC(F)(F)Oc1cc([OH+]C(F)(F)F)n[n-]1: reaction energy 76.2 ± 1.1 kcal/mol, Ea = 80.7 ± 1.1 kcal/mol  ([1,3] hydrogen shift)
→ O=C=C/C(=N\NC(F)(F)F)OC(F)(F)F: reaction energy 21.3 ± 1.1 kcal/mol, Ea = 91.6 ± 1.1 kcal/mol


C=C1SCNN/C1=N\C
→ C=NN/C(=N\C)C(C)=S: reaction energy 4.0 ± 0.6 kcal/mol, Ea = 46.8 ± 0.6 kcal/mol
→ C=NN/C(=N\C)C(=C)S: reaction energy 10.2 ± 0.6 kcal/mol, Ea = 50.0 ± 0.6 kcal/mol
→ C=C(SC=N)C(=N)NC: reaction energy -19.1 ± 0.6 kcal/mol, Ea = 58.4 ± 0.7 kcal/mol


C#CC(C)CC=C(N)N
→ C=CC(N)(N)C=C=CC: reaction energy 6.6 ± 0.6 kcal/mol, Ea = 43.6 ± 0.6 kcal/mol  ([3,3] sigmatropic shift)


CC(C)(C)c1cc(S(C)(=O)=O)[nH]n1
→ C=S(=O)(O)c1cc(C(C)(C)C)n[nH]1: reaction energy 47.9 ± 0.9 kcal/mol, Ea = 64.3 ± 0.9 kcal/mol  ([1,3] hydrogen shift)


CC(CF)C(F)=S
→ C=C(C)C(F)=S.F: reaction energy 7.5 ± 0.5 kcal/mol, Ea = 59.8 ± 0.5 kcal/mol  (loss of hydrogen fluoride)
→ CC(=C=S)CF.F: reaction energy 19.9 ± 0.5 kcal/mol, Ea = 61.4 ± 0.5 kcal/mol  (loss of hydrogen fluoride)
→ C/C(CF)=C(/F)S: reaction energy 9.8 ± 0.5 kcal/mol, Ea = 64.5 ± 0.5 kcal/mol  ([1,3] hydrogen shift)
→ F.FC(=S)C1CC1: reaction energy 15.5 ± 0.5 kcal/mol, Ea = 88.8 ± 0.5 kcal/mol  (loss of hydrogen fluoride)
→ CCC(F)C(F)=S: reaction energy 0.8 ± 0.5 kcal/mol, Ea = 93.7 ± 0.5 kcal/mol